Calculated reactions (gas phase, electronic energies; relative to separate molecules)

C#C[SiH2]C.CSB(C)C

| product | barrier (eV) |
|---|---|
| C/C=C(/[SiH2]C)B(C)SC | 1.40 ± 0.03 |
| C[SiH2]C(/C=[S+]\C)=[B-](C)C | 2.20 ± 0.03 |
| C#C[SiH](C)CB(C)SC.[H][H] | 3.16 ± 0.03 |
| C[SiH2]/C=C/CSB(C)C | 3.50 ± 0.09 |